Loss of methane: 10 computed examples (gas phase, no zero-point energy; products apart, ions in contact; closed-shell steps only; from a machine-learned potential)

(reaction energy, barrier; kJ/mol)
C[C@H](S)[C@H]1C[C@@]1(C)F → C.C[C@@]1(F)C[C@@H]1C=S: +77 ± 2, 371 ± 9
CCCC(C)PNC → C.CCC/C=P\NC: +61 ± 2, 375 ± 9
CCC(C)(C)SS → C.CCC(C)=S=S: +91 ± 2, 301 ± 2
CBCC(C)=C=C(O)CC → C.CBCC#CC(=O)CC: +45 ± 3, 333 ± 3
COCOCC(CN)OC → C.COCOCC(=O)CN: -19 ± 3, 380 ± 9
CCC1=NCCC1(C)CC → C.CCC1=C(CC)N=CC1: +73 ± 3, 326 ± 3
CO/C(C)=C(/N)[SiH3] → C.CO[C]C(=N)[SiH3]: +286 ± 2, 389 ± 2
CC/N=C(/C=N/C)C(C)=S → C.C/C=N/C(=C=S)/C=N/C: +98 ± 3, 344 ± 3
CCC(C)(SC)/C(O)=C/SC → C.CCC(C)(SC)C(=O)C=S: +66 ± 3, 260 ± 3
CC(O)C(=[NH2+])O → C.NC(=O)C=[OH+]: +196 ± 2, 289 ± 2